Computed reactions, easiest found (gas phase, no zero-point energy; relative to separate molecules; products apart, ions in contact; closed-shell steps only)

CC[SiH](O)CNC
- CC[Si-](O)C[NH2+]C: activation energy 57.8 ± 0.5 kcal/mol; reaction energy 47.6 ± 0.5 kcal/mol
- CC.CNC[SiH]=O: activation energy 66.2 ± 0.5 kcal/mol; reaction energy 42.1 ± 0.5 kcal/mol
- CC[SiH]([O-])[NH+](C)C: activation energy 69.5 ± 0.5 kcal/mol; reaction energy 5.2 ± 0.5 kcal/mol

OC1=C[SiH2]CC1
- O=C1CC[SiH2]C1: activation energy 60.9 ± 0.4 kcal/mol; reaction energy -5.0 ± 0.4 kcal/mol
- OC1=CC[SiH2]C1: activation energy 83.7 ± 0.4 kcal/mol; reaction energy 3.1 ± 0.4 kcal/mol
- CC[SiH2]C=C=O: activation energy 85.0 ± 0.4 kcal/mol; reaction energy 4.9 ± 0.4 kcal/mol
- C1=CC[SiH2]C=1.O: activation energy 95.2 ± 0.4 kcal/mol; reaction energy 69.0 ± 0.4 kcal/mol

C1=CNC=NC1.N[SiH](N)CO
- N[SiH](N)COC1CN=CNC1: activation energy 57.0 ± 0.8 kcal/mol; reaction energy -12.7 ± 0.8 kcal/mol
- N[Si@H](CO)N[C@H]1CCN=CN1: activation energy 60.0 ± 0.8 kcal/mol; reaction energy -16.7 ± 0.8 kcal/mol

N=C=C1NC(N)(Cl)/C1=C\O
- N=C=C1[NH+]=C(N)/C1=C\O.[Cl-]: activation energy 10.0 ± 0.7 kcal/mol; reaction energy -9.2 ± 0.7 kcal/mol
- Cl.N=C=C1N=C(N)/C1=C\O: activation energy 59.0 ± 0.7 kcal/mol; reaction energy 11.1 ± 0.7 kcal/mol
- N=C=C1N[C@](N)(Cl)[C@H]1C=O: activation energy 67.3 ± 0.7 kcal/mol; reaction energy -4.3 ± 0.7 kcal/mol
- N=CC(=N)/C(=C/O)C(=N)Cl: activation energy 72.7 ± 0.9 kcal/mol; reaction energy -27.9 ± 0.7 kcal/mol

COCSS.N#CN(Br)CF
- COCS[SH+]Br.N#C[N-]CF: activation energy 35.7 ± 2.2 kcal/mol; reaction energy 30.0 ± 2.1 kcal/mol
- COCSSC(=N)N(Br)CF: activation energy 38.6 ± 0.8 kcal/mol; reaction energy -21.8 ± 0.8 kcal/mol

CC(=O)/N=C1\NO1
- Cc1nc(=O)[nH]o1: activation energy 5.2 ± 0.5 kcal/mol; reaction energy -41.3 ± 0.5 kcal/mol

C[C@H]1C[C@](C)(F)[C@@H]1C
- C=C1C[C@H](C)[C@H]1C.F: activation energy 58.2 ± 0.6 kcal/mol; reaction energy 19.5 ± 0.6 kcal/mol
- C=C[C@@H](C)C[C@H](C)F: activation energy 68.0 ± 2.1 kcal/mol; reaction energy 1.5 ± 0.6 kcal/mol
- C=CCC(C)(F)CC: activation energy 68.4 ± 2.1 kcal/mol; reaction energy -0.7 ± 0.6 kcal/mol
- C=CC(C)C(C)(C)F: activation energy 96.6 ± 0.6 kcal/mol; reaction energy -0.9 ± 0.6 kcal/mol
- C=C(F)C(C)C(C)C: activation energy 101.0 ± 0.6 kcal/mol; reaction energy 1.2 ± 0.6 kcal/mol

N=CC[SiH2]CN
- C=CN[SiH2]CN: activation energy 29.9 ± 0.4 kcal/mol; reaction energy -8.0 ± 0.4 kcal/mol
- N/C=C\[SiH2]CN: activation energy 62.2 ± 0.4 kcal/mol; reaction energy 2.2 ± 0.4 kcal/mol
- C[SiH](N)CC=N: activation energy 74.9 ± 0.5 kcal/mol; reaction energy -33.9 ± 0.4 kcal/mol

C/N=C(/O)C(=O)C(C)SO
- CNC(=O)C(=O)C(C)SO: activation energy 38.1 ± 0.7 kcal/mol; reaction energy -17.8 ± 0.7 kcal/mol

C#CC(F)/N=C(\C)SN=O
- C=C(SN=O)N1C(=C)C1F: activation energy 50.3 ± 0.7 kcal/mol; reaction energy 8.8 ± 0.7 kcal/mol
- C#C/C=N\C(=C)SN=O.F: activation energy 52.2 ± 0.7 kcal/mol; reaction energy 12.6 ± 0.7 kcal/mol
- C#C.C=C(/N=C\F)SN=O: activation energy 56.3 ± 0.7 kcal/mol; reaction energy 22.6 ± 0.7 kcal/mol
- CC1(SN=O)C=CC(F)=N1: activation energy 70.2 ± 0.7 kcal/mol; reaction energy -44.3 ± 0.7 kcal/mol
- C#C[C-](F)/[NH+]=C(\C)SN=O: activation energy 72.8 ± 0.7 kcal/mol; reaction energy 24.6 ± 0.7 kcal/mol

CC1=C(C#CN=O)C1
- C=C1CC1=C=CN=O: activation energy 46.4 ± 0.6 kcal/mol; reaction energy -11.4 ± 0.6 kcal/mol
- CC(=O)CC#CC#N: activation energy 47.1 ± 0.6 kcal/mol; reaction energy -108.1 ± 0.6 kcal/mol
- CC1=C2C(=C=NO)C12: activation energy 58.0 ± 0.6 kcal/mol; reaction energy 10.8 ± 0.6 kcal/mol
- C=CCC#CC#[N+][O-]: activation energy 62.2 ± 2.1 kcal/mol; reaction energy -44.3 ± 0.6 kcal/mol
- CC1=C(C(=O)C#N)C1: activation energy 65.8 ± 0.6 kcal/mol; reaction energy -85.3 ± 0.6 kcal/mol
- CC1=CC1=C=CN=O: activation energy 71.2 ± 2.1 kcal/mol; reaction energy -7.1 ± 0.6 kcal/mol

CCOC(=C=O)C(N)C(C)=O
- C=C.CC(=O)C(N)C(=O)C=O: activation energy 46.4 ± 0.8 kcal/mol; reaction energy 0.7 ± 0.8 kcal/mol